Lowest calculated barriers found (electronic energies, gas phase; products apart; closed-shell steps only; ±0.6 kcal/mol)

From C#C[C@@H](C)[C@@H](Br)CN
* Br.C#C/C(C)=C/CN, activation energy 55.6 kcal/mol   energy change 19.5 kcal/mol  (loss of hydrogen bromide)
* C#C[C@H](Br)[C@H](C)CN, activation energy 70.0 kcal/mol   energy change 1.9 kcal/mol
* C=C1NC[C@H](Br)[C@@H]1C, activation energy 78.5 kcal/mol   energy change -29.4 kcal/mol
* C#CC(C)CBr.C=N, activation energy 106.5 kcal/mol   energy change 23.7 kcal/mol

From CON/C(C)=N/C#CO
* CONC(C)=[N+]=C=C[O-], activation energy 58.0 kcal/mol   energy change 0.8 kcal/mol  ([1,2] hydrogen shift)
* CON/C(C)=C(/O)C#N, activation energy 71.4 kcal/mol   energy change -40.2 kcal/mol  ([1,3] shift of a group)

From COC(O)C(C)(C)C(O)(O)F
* COC(O)C(C)(C)C(=O)O.F, activation energy 33.4 kcal/mol   energy change 3.0 kcal/mol  (loss of hydrogen fluoride)
* CC(C)(C=O)C(O)(O)F.CO, activation energy 44.6 kcal/mol   energy change 16.6 kcal/mol  (loss of methanol)
* COC(O)C(C)(C)C(=O)F.O, activation energy 50.5 kcal/mol   energy change 8.7 kcal/mol  (loss of water)
* COC(O)C(C)C.O=C(O)F, activation energy 91.6 kcal/mol   energy change 10.1 kcal/mol